Reactions found by calculation (electronic energies, gas phase; relative to separate molecules; ±0.6 kcal/mol)

C=[C:1]=CS.C[S+](C)[CH2-:2] → [CH2-]/[C:1](=C/S)[CH2:2][S+](C)C (addition): formed C1-C2; ΔE = -22 kcal/mol   activation energy 13 kcal/mol